[R]c1c[nH]c2ccccc12 (hydrogen shift): computed barriers against R (electronic energies, gas phase; closed-shell steps only; lowest routes found; machine-learned potential, ±0.04 eV)

R = chloromethyl: ClCc1c[nH]c2ccccc12 → ClCC1=c2ccccc2=NC1

| R | barrier (eV) | reaction energy (eV) |
|---|---|---|
| fluoro | 2.30 | 1.07 |
| ethyl | 2.32 | 1.16 |
| cyclobutyl | 2.32 | 1.16 |
| methyl | 2.32 | 1.15 |
| tert-butyl | 2.33 | 1.21 |
| oxiranyl | 2.35 | 1.18 |
| mercapto | 2.36 | 1.13 |
| hydroxymethyl | 2.37 | 1.22 |
| chloromethyl | 2.38 | 1.22 |
| methoxymethyl | 2.38 | 1.23 |
| cyanomethyl | 2.39 | 1.23 |
| methoxycarbonyl | 2.41 | 1.28 |
| acetyl | 2.41 | 1.31 |
| difluoromethyl | 2.42 | 1.26 |
| trifluoromethyl | 2.43 | 1.30 |
| trifluoromethoxy | 2.44 | 1.14 |